Computed reactions, easiest found (gas phase, no zero-point energy; relative to separate molecules; products apart, ions in contact)

product, barrier, reaction energy (kcal/mol)

# COC/C=C/C(O)F
COC/C=C/C=O.F	41 ± 1	7 ± 1
C=CCC(O)F.C=O	50 ± 1	7 ± 1
COCC=C=CO.F	69 ± 1	32 ± 1
COCC[C@@H]1O[C@@H]1F	70 ± 1	13 ± 1
COCC[C@@H]1O[C@H]1F	74 ± 1	13 ± 1
C=C=CC(O)F.CO	78 ± 1	27 ± 1

* * *

# C[C@@H]1C[O+]2[BH2-][C@@H]12.N#C/N=N\S
CC1C[O+]2[BH-](/[NH+]=N\C#N)C12.[SH-]	44 ± 1	-19 ± 1
C[C@@H]1CO[C@H]1BN(S)N=C=N	66 ± 1	-46 ± 1

* * *

# CCC(=O)/N=C(/C)N
CC/C(O)=N/C(C)=N	9 ± 1	7 ± 1

* * *

# CP(C)C(O)/C=C\OC(F)(F)F
CPC.O=C/C=C\OC(F)(F)F	48 ± 1	16 ± 1
CPC.OC=C=COC(F)(F)F	68 ± 2	41 ± 1
CP(C)C=C=COC(F)(F)F.O	73 ± 1	23 ± 1
CP(C)[C@@H]1O[C@H]1COC(F)(F)F	76 ± 1	9 ± 1

* * *

# C#CN1COC(O)(F)O1
C#CN1COC(=O)O1.F	35 ± 1	1 ± 1
C#CN(O)COC(=O)F	41 ± 1	-5 ± 1
C#CN(CO)OC(=O)F	45 ± 1	-2 ± 1
O=C(F)OCN=C=CO	46 ± 1	-48 ± 1
O=C(O)OCN=C=CF	49 ± 1	-52 ± 1

* * *

# C/N=C1/CC(C)(Cl)C1=C=O
C=NC1=C(C=O)C(C)(Cl)C1	32 ± 1	3 ± 1
C=C(Cl)C/C(C#CO)=N/C	61 ± 1	31 ± 1
C=C(Cl)C/C(C=C=O)=N/C	64 ± 2	-2 ± 1
CC1(Cl)CC2=C1C(=O)CN2	82 ± 1	-6 ± 1

* * *

# CC[C@@]1(N(Cl)Br)O[C@H]1O
CC/C(=N/Cl)OC(O)Br	33 ± 2	-39 ± 1
CCC(O)(C=O)N(Cl)Br	33 ± 1	-19 ± 1
CC/C(=N/Br)OC(O)Cl	35 ± 2	-45 ± 1
CC/C(=N\Br)OC(O)Cl	38 ± 2	-49 ± 1
CCC(=O)C(O)N(Cl)Br	42 ± 1	-23 ± 1

* * *

# OCC[C@@H](O)/C=C/[C@H]1CO1
O=CC/C=C/C(O)CCO	52 ± 2	-19 ± 1
O=C/C=C\CC(O)CCO	64 ± 2	-21 ± 1